Calculated barriers (gas phase, electronic energies; relative to the pair in contact)

reactant: C=CC(=O)Cc1cccs1.C=[NH2+]
product: C=CC(=O)CC1=[S+]CC=C1.C=N
barrier: 21.3 ± 0.8 kcal/mol


reactant: C=CC(=O)CCC(=O)O.C=[NH2+]
product: C=CC(=[OH+])CCC(=O)O.C=N
barrier: 24.1 ± 0.8 kcal/mol

reactant: C=CC(=O)CCC(=O)O.C=[NH2+]
product: C/C=C(\CCC(=O)O)OC=[NH2+]
barrier: 89.8 ± 0.8 kcal/mol


reactant: C=[NH2+].COc1ccc(/C=C/C(C)=O)cc1
product: C=N.C[O+]=C1C=CC(=C/C=C(\C)O)C=C1
barrier: 1.2 ± 1.1 kcal/mol


reactant: CC(=O)/C=C/C1CC1.C[O-]
product: C/C([O-])=C\C=C1CC1.CO
barrier: 1.5 ± 0.4 kcal/mol

reactant: CC(=O)/C=C/C1CC1.C[O-]
product: COCC/C=C/C=C(/C)[O-]
barrier: 16.0 ± 0.5 kcal/mol

reactant: CC(=O)/C=C/C1CC1.C[O-]
product: [CH2-]C(/C=C/C(C)=O)COC
barrier: 59.3 ± 0.4 kcal/mol


reactant: C=CC(=O)CF.C[O-]
product: C=C/C([O-])=C\F.CO
barrier: 3.2 ± 0.6 kcal/mol

reactant: C=CC(=O)CF.C[O-]
product: COC/C=C(/[O-])CF
barrier: 4.6 ± 0.6 kcal/mol


reactant: CC(=O)/C=C/CN.C[O-]
product: C/C([O-])=C\C=C/N.CO
barrier: 2.5 ± 0.6 kcal/mol

reactant: CC(=O)/C=C/CN.C[O-]
product: CC(=O)/C=[C-]/CN.CO
barrier: 5.8 ± 0.6 kcal/mol


reactant: C=CC(=O)Cc1ccc(Cl)cc1.C[O-]
product: C=C/C([O-])=C\c1ccc(Cl)cc1.CO
barrier: 6.5 ± 1.0 kcal/mol


reactant: C=CC(=O)CC(F)(F)F.C[O-]
product: C=C/C([O-])=C\C(F)(F)F.CO
barrier: 0.7 ± 0.8 kcal/mol

reactant: C=CC(=O)CC(F)(F)F.C[O-]
product: C=C=C([O-])CC(F)(F)F.CO
barrier: 10.4 ± 0.8 kcal/mol

reactant: C=CC(=O)CC(F)(F)F.C[O-]
product: CO.[CH-]=CC(=O)CC(F)(F)F
barrier: 20.5 ± 0.8 kcal/mol